Loss of hydrogen bromide, calculated (electronic energies, gas phase; products apart; closed-shell steps only; ±0.03 eV)

barrier, reaction energy in eV
- O=C(Br)CNCO → Br.O=C1CNCO1: 1.25, -0.04
- CN1[C@H](O)COP(O)[C@@H]1Br → Br.C/N=C/P(O)OCC=O: 1.25, 1.37
- O=C(Br)CNCO → Br.O=C=CNCO: 1.98, 1.44
- CC[SiH2]C(O)(CBr)OC → Br.CC[SiH2]C(=O)COC: 2.02, 0.74
- CC(C)(Br)C=N → Br.C=C(C)C=N: 2.13, 0.81
- CC/C(Br)=C/N(C)C → Br.CC=C=CN(C)C: 2.82, 1.26